Isomers by computed energy, eV (electronic energies, gas phase; best shapes found; machine-learned potential, ±0.03 eV)

| isomer | energy |
|---|---|
| C/N=C1/CCC(F)=N1 | 0.00 |
| CNC1=NC(F)=CC1 | 0.13 |
| CNC1=CCC(F)=N1 | 0.24 |
| C=NC1=NC(F)CC1 | 0.32 |
| CN=C=CCC(=N)F | 1.14 |
| C/N=C1/C[C@H]2[C@@H](F)N12 | 2.06 |

---

| isomer | energy |
|---|---|
| C=C(CC)S[SiH](C)Cl | 0.00 |
| C[C@H](Cl)[C@@]1(C)S[Si@@H]1C | 1.39 |
| C=C(S[SiH2]C)C(C)Cl | 1.69 |
| C[SiH2]CC(=S)C(C)Cl | 2.12 |

---

| isomer | energy |
|---|---|
| CC1=N[C@H](C)C[C@H](C)O1 | 0.00 |
| C/C=C/C(C)NC(C)=O | 0.07 |
| C=CCC(C)NC(C)=O | 0.11 |
| C=C1N[C@H](C)C[C@H](C)O1 | 0.64 |
| CC(C)=NC(C)CC=O | 0.67 |
| C=CCC(C)/N=C(/C)O | 0.77 |

---

| isomer | energy |
|---|---|
| C[C@H]1[C@@H](C)[C@H]2O[C@@H]1C[C@@H]2N | 0.00 |
| C[C@H]1[C@@H](O)[C@@H](N)C=C[C@H]1C | 0.07 |
| C[C@@H](C=O)[C@H](C)C/C=C/N | 0.58 |
| C[C@H]1[C@@H](O)[C@H]2N[C@H]2C[C@H]1C | 0.64 |
| C[C@@H](C=O)[C@H](C)/C=C\CN | 0.74 |
| CC[C@H](C)/C=C\[C@H](N)C=O | 0.74 |
| C[C@@H](CO)[C@H](C)/C=C\C=N | 0.93 |
| C[C@H]1[C@@H](O)[C-]([NH3+])C=C[C@H]1C | 2.44 |
| C[C@H]1[C@@H](O)[C@@H]([NH3+])[C-]=C[C@H]1C | 3.21 |